Calculated reactions, lowest barriers found (gas phase, electronic energies)

**CCN=C=C1C=CO1**

| product | barrier (kcal/mol) | reaction energy (kcal/mol) |
|---|---|---|
| CCN=C=C=CC=O | 28 ± 2 | -22 ± 1 |
| CC/N=C1\[C]OC=C1 | 43 ± 1 | 1 ± 1 |